Addition, calculated (gas phase, no zero-point energy; relative to separate molecules; closed-shell steps only; from a machine-learned potential)

reaction energy in kJ/mol
- F.O=C/C=C\c1ccc(C(F)(F)F)cc1 → OC(F)/C=C\c1ccc(C(F)(F)F)cc1: -43 ± 4
- N#C/C=C\C=O.P → N#CC(P)/C=C\O: -65 ± 2
- C=CO.CN(C)/C=C/C=O → CN(C)C(/C=C\O)/C=C\O: -11 ± 3
- C#C/C(Cl)=C/C.CC(C)=CF → C#C[C@@](Cl)(C=C)[C@@H](F)C(C)C: -58 ± 3
- C=CC=C.C=CC=O → C=C=CCC(C)C=O: -41 ± 1
- CN.O=CO → NCC(O)O: -27 ± 1